Calculated reactions and barriers (gas phase, no zero-point energy; reactants and products apart; closed-shell steps only)

CC#CP(C)[CH:1]([OH:2])[NH:3]C → CC#CP(C)[CH:1]=[O:2].C[NH2:3] (loss of methylamine): broken C1–N3, O2–H4; formed N3–H4; barrier 38.2 ± 0.7 kcal/mol; energy change 15.0 ± 0.6 kcal/mol

CN[CH:3]([P:2](C)C#[C:1]C)[OH:4] → CN[CH:3]=[O:4].C[CH:1]=C=[P:2]C (fragmentation): broken P2–C3, O4–H5; formed C1–H5; barrier 42.3 ± 0.7 kcal/mol; energy change 1.0 ± 0.6 kcal/mol

CC#CP(C)[CH:1]([OH:2])[NH:3]C → CC#CP(C)/[CH:1]=[N:3]/C.[OH2:2] (loss of water): broken C1–O2, N3–H4; formed O2–H4; barrier 53.1 ± 0.6 kcal/mol; energy change 10.1 ± 0.6 kcal/mol

CC#CP(C)[CH:1]([OH:2])[NH:3]C → CC#CP(C)/[CH:1]=[N:3]\C.[OH2:2] (loss of water): broken C1–O2, N3–H4; formed O2–H4; barrier 56.4 ± 0.7 kcal/mol; energy change 12.7 ± 0.6 kcal/mol

CNC(O)[P:2](C#[C:1]C)[CH3:3] → CNC(O)[P:2]=C=[C:1](C)[CH3:3] ([1,3] shift of a group): broken P2–C3; formed C1–C3; barrier 77.0 ± 2.1 kcal/mol; energy change 3.4 ± 0.6 kcal/mol

CNC(P(C)[C:2]#[C:1]C)[OH:3] → CNC1P(C)/[C:2](=[CH:1]\C)[O:3]1 (rearrangement): broken O3–H4; formed C1–H4, C2–O3; barrier 78.6 ± 0.6 kcal/mol; energy change -5.6 ± 0.6 kcal/mol

CC(=[NH:1])[CH2:2]CF.[SiH3]C1[CH:3]=[CH:4]1 → C/C([NH:1][C@H:4]1[C@H]([SiH3])[CH2:3]1)=[CH:2]\CF (addition): broken C2–H5; formed N1–C4, H5–C3; barrier 28.5 ± 0.7 kcal/mol; energy change -45.6 ± 0.7 kcal/mol

CC(=N)C[CH2:1]F.[SiH3]C1[CH:2]=[CH:3]1 → CC(=N)C[C@@H:1](F)[C@H:3]1[C@H]([SiH3])[CH2:2]1 (addition): broken C1–H4; formed C1–C3, H4–C2; barrier 51.1 ± 2.1 kcal/mol; energy change -56.8 ± 0.7 kcal/mol

CC[C@H:1]1C(N=O)=C[C@:2]1(C)N → CC/[CH:1]=C(/C=[C:2](\C)N)N=O (ring opening): broken C1–C2; barrier 23.3 ± 0.7 kcal/mol; energy change -13.3 ± 0.7 kcal/mol

CC[C@H:1]1C(N=O)=C[C@:2]1(C)N → CC/[CH:1]=C(\C=[C:2](\C)N)N=O (ring opening): broken C1–C2; barrier 41.2 ± 2.1 kcal/mol; energy change -18.7 ± 2.1 kcal/mol

CC[C@H]1C(N=[O:1])=[CH:2][C@]1(C)[NH2:3] → CC[C@H]1/C(=N/[OH:1])[C@H:2]2[C@]1(C)[NH:3]2 (rearrangement): broken N3–H4; formed O1–H4, C2–N3; barrier 43.4 ± 0.7 kcal/mol; energy change -7.1 ± 0.7 kcal/mol

CC[C@H]1C(N=O)=[CH:1][C@:2]1(C)[NH2:3] → CCC(C(N=O)=[CH2:1])[C:2](C)=[NH:3] (rearrangement): broken C1–C2, N3–H4; formed C1–H4; barrier 50.3 ± 0.7 kcal/mol; energy change -15.4 ± 0.7 kcal/mol

CC[C@@H]1[C@@](C)([NH2:3])[CH:2]=[C:1]1N=O → CC[C@@H]1[C@]2(C)[C@H:2]([C@@H:1]1N=O)[NH:3]2 (rearrangement): broken N3–H4; formed C1–H4, C2–N3; barrier 63.9 ± 0.7 kcal/mol; energy change 10.7 ± 0.7 kcal/mol

C[C@@]1(N)[C@@H](C[CH3:1])C(N=[O:2])=[CH:3]1 → C[C@@]1(N)[C@H]2C[CH2:1][C@@H:3]1/C2=N\[OH:2] (rearrangement): broken C1–H4; formed C1–C3, O2–H4; barrier 68.1 ± 0.7 kcal/mol; energy change -22.5 ± 0.7 kcal/mol

BrC1=CC[CH2:3][CH:2]1[F:1] → BrC1=CC[CH:3]=[CH:2]1.[FH:1] (loss of hydrogen fluoride): broken F1–C2, C3–H4; formed F1–H4; barrier 57.3 ± 0.5 kcal/mol; energy change 9.8 ± 0.5 kcal/mol

F[CH:1]1C[CH2:2]C=C1Br → F[C:1]1=C(Br)C=[CH:2]C1.[H:3][H:4] (loss of hydrogen): broken C1–H3, C2–H4; formed H3–H4; barrier 68.9 ± 0.5 kcal/mol; energy change 36.1 ± 0.5 kcal/mol

Br[C:4]1=[CH:3]CC[CH:2]1[F:1] → Br[C@@:4]1([F:1])[C@@H:2]2CC[C@@H:3]21 (rearrangement): broken F1–C2; formed F1–C4, C2–C3; barrier 69.1 ± 0.6 kcal/mol; energy change 33.6 ± 0.5 kcal/mol

BrC1=CC[CH2:3][CH:2]1[F:1] → BrC1=CC[CH:3]([F:1])[CH2:2]1 (rearrangement): broken F1–C2, C3–H4; formed F1–C3, C2–H4; barrier 87.3 ± 0.6 kcal/mol; energy change -1.0 ± 0.5 kcal/mol

BrC1=C[CH2:4][CH2:3][CH:2]1[F:1] → Br/C(C=[CH2:4])=[CH:2]/[CH2:3][F:1] (rearrangement): broken F1–C2, C3–C4; formed F1–C3; barrier 92.3 ± 0.5 kcal/mol; energy change 19.1 ± 0.5 kcal/mol

F[CH:1]1C(Br)=C[CH2:3][CH2:2]1 → F/[C:1](=C(\Br)C=[CH2:3])[CH3:2] (rearrangement): broken C1–H4, C2–C3; formed C2–H4; barrier 92.9 ± 0.5 kcal/mol; energy change 14.1 ± 0.5 kcal/mol

CC/C([O:3][CH2:2][CH3:1])=[C:4](\C)O → CCC(=[O:3])[CH:4](C)O.[CH2:1]=[CH2:2] (loss of ethylene): broken C1–H5, C2–O3; formed C4–H5; barrier 53.1 ± 0.4 kcal/mol; energy change 7.5 ± 0.4 kcal/mol

CCO/C(CC)=[C:1](/[CH3:2])[OH:3] → CCOC(CC)=[C:1]=[O:3].[CH4:2] (loss of methane): broken C1–C2, O3–H4; formed C2–H4; barrier 98.4 ± 0.4 kcal/mol; energy change 27.2 ± 0.4 kcal/mol

N[C@H]1[C@@H:1]2[CH2:2][O:3]C=N[C@:4]12O → NC([CH:1]=[CH2:2])/[C:4](O)=N\C=[O:3] (rearrangement): broken C1–C4, C2–O3; barrier 26.5 ± 0.6 kcal/mol; energy change -14.1 ± 0.6 kcal/mol

N[C@H]1[C@@H]2COC=[N:1][C@]12[OH:2] → N[C@H]1[C@@H]2COC=[NH+:1][C@]12[O-:2] ([1,3] hydrogen shift): broken O2–H3; formed N1–H3; barrier 48.8 ± 0.6 kcal/mol; energy change 31.9 ± 0.6 kcal/mol

O[C@]12N=COC[C@H:3]1[C@@H:2]2[NH2:1] → OC1([CH:2]=[NH:1])N=COC[CH2:3]1 (rearrangement): broken N1–H4, C2–C3; formed C3–H4; barrier 48.9 ± 0.6 kcal/mol; energy change -15.9 ± 0.6 kcal/mol

N[C@H]1[C@@H:1]2[CH2:2]O[CH:3]=N[C@:4]12O → NC1[CH:1]=[CH:2]O[CH2:3]N=[C:4]1O (rearrangement): broken C1–C4, C2–H5; formed C3–H5; barrier 54.3 ± 0.6 kcal/mol; energy change -9.8 ± 0.6 kcal/mol

O[C@]12N=COC[C@H:2]1[C@@H]2[NH2:1] → O[C@]12N=COC[C-:2]1[C@@H]2[NH3+:1] ([1,3] hydrogen shift): broken C2–H3; formed N1–H3; barrier 62.3 ± 0.7 kcal/mol; energy change 55.5 ± 0.7 kcal/mol